Computed reactant, transition state and product (electronic energies, gas phase; ±0.03 eV)

CC1=C2CSC(C)(C2)O1 → C=C(CC(C)=S)C(C)=O

Start (Å)
C 1.3 1.0 -2.0
C 1.0 0.4 -0.7
C 0.8 -1.0 -0.4
C -0.4 -1.6 -1.2
S -1.7 -0.5 -0.4
C -0.6 0.2 0.9
C -1.2 0.9 2.0
C 0.4 -0.9 1.1
O 0.4 1.2 0.2
H 0.5 1.6 -2.4
H 1.6 0.2 -2.7
H 2.1 1.7 -1.9
H -0.6 -2.6 -0.9
H -0.4 -1.4 -2.2
H -1.9 0.2 2.6
H -1.9 1.7 1.6
H -0.5 1.3 2.7
H 1.2 -0.7 1.7
H -0.1 -1.9 1.4

Saddle point (Å), 0.37 eV above the start
C -1.9 -1.1 1.3
C -0.7 -0.6 0.8
C -0.1 0.7 1.1
C -0.8 1.7 0.6
S -0.3 1.1 -1.7
C 0.8 0.0 -0.9
C 1.8 -0.7 -1.8
C 1.3 0.6 0.4
O -0.1 -1.2 -0.2
H -2.6 -1.3 0.5
H -2.4 -0.4 2.0
H -1.8 -2.1 1.8
H -0.4 2.7 0.5
H -1.9 1.7 0.6
H 2.3 -1.5 -1.2
H 2.5 -0.0 -2.2
H 1.3 -1.3 -2.6
H 2.0 -0.1 0.9
H 1.7 1.6 0.3

Product (Å), -1.39 eV from the start
C -2.1 -1.0 1.5
C -0.7 -0.8 0.8
C -0.2 0.6 0.7
C -0.9 1.6 1.1
S -0.2 0.8 -2.5
C 1.0 0.3 -1.5
C 2.1 -0.6 -2.0
C 1.1 0.7 -0.1
O -0.1 -1.7 0.4
H -2.9 -0.6 0.9
H -2.1 -0.6 2.5
H -2.3 -2.1 1.5
H -0.5 2.6 1.0
H -1.9 1.5 1.6
H 2.1 -1.6 -1.4
H 3.1 -0.2 -1.7
H 2.1 -0.8 -3.0
H 1.8 0.1 0.5
H 1.4 1.7 -0.0

Bond lengths, start to saddle to product (Å; atoms in order): C4–S5 1.91, 2.43, 3.78; C6–O9 1.49, 1.69, 2.97